Calculated relative energies of isomers, kcal/mol (electronic energies, gas phase; best shapes found; ±0.6 kcal/mol)

CN(C)Cc1ccc[nH]1  0
CN(C)CC1=CCC=N1  18
CN(C)CC1C=CC=N1  18
C=C1C=C(CN(C)C)N1  52
CN(C)CC1=N[C@@H]2C[C@H]12  61
CN(C)C[C@]12C[C@H]1C=N2  64

O=C=C1CC(O)C1=O  0
O=C=C1C[C@@H]2O[C@]12O  33
O=C1OC1CC#CO  38

C[C@@H](C=O)OC1=NC[C@H](C)[SiH2]1  0
CC1CN(C)/C=C\OC(=O)[SiH2]1  7
CC1CN(C)C2(OC=CO2)[SiH2]1  18
CC1CN(C)C(OCC=O)=[SiH]1  33
CC1C[NH+](C)C2(OC=CO2)[SiH-]1  57

C=C(C)C(C)(Br)OC(=O)O  0
C=C1CC(O)(O)OC1(C)Br  3
C=C1CC(O)(O)OC1CBr  8